Calculated reaction energies (electronic energies, gas phase; products apart; closed-shell steps only)

C=C(/C=C(\F)CN)OC
- C=C=CC(F)CN.C=O: ΔE 115 ± 3 kJ/mol  (loss of formaldehyde)
- CO/C(C)=C\C(F)=C\N: ΔE -9 ± 3 kJ/mol  ([1,5] hydrogen shift)
- CO/C(C)=C\C(F)=C/N: ΔE 2 ± 3 kJ/mol  ([1,5] hydrogen shift)

* * *

C=C(N)C1(F)N=CC(C)=N1
- C=C([NH-])C1(F)N=CC(C)=[NH+]1: ΔE 162 ± 9 kJ/mol  ([1,4] hydrogen shift)
- C=C([NH-])C1(F)N=C(C)C=[NH+]1: ΔE 166 ± 9 kJ/mol  ([1,4] hydrogen shift)
- C=C=N.CC1=NC(F)=NC1: ΔE 96 ± 3 kJ/mol
- C=C=N.CC1C=NC(F)=N1: ΔE 115 ± 3 kJ/mol